Calculated reaction path (gas phase, no zero-point energy; from a machine-learned potential, ±0.6 kcal/mol)

CCON(C)C(C)O → CC=O.CCONC (loss of acetaldehyde)

21
reactant, positions in Å
C 1.8 1.3 1.6
C 1.1 0.1 1.1
O 0.9 0.4 -0.3
N 0.0 -0.5 -1.0
C 0.5 -1.8 -0.9
C -1.3 -0.3 -0.6
C -1.7 1.2 -0.5
O -2.1 -0.9 -1.6
H 2.8 1.4 1.1
H 1.3 2.2 1.5
H 2.0 1.1 2.7
H 0.1 0.0 1.5
H 1.6 -0.8 1.2
H 1.5 -1.9 -1.2
H -0.1 -2.4 -1.6
H 0.4 -2.2 0.1
H -1.6 -0.8 0.3
H -1.1 1.7 0.3
H -2.7 1.3 -0.3
H -1.4 1.7 -1.4
H -1.9 -0.5 -2.4

21
transition state, 38.6 kcal/mol above the reactant
C 2.0 1.5 1.1
C 1.3 0.2 0.8
O 0.8 0.3 -0.6
N -0.2 -0.6 -0.9
C 0.3 -2.0 -0.7
C -1.7 -0.4 -0.5
C -1.9 1.1 -0.0
O -2.1 -0.6 -1.8
H 2.8 1.7 0.4
H 1.3 2.4 1.0
H 2.3 1.5 2.1
H 0.4 0.1 1.4
H 1.9 -0.6 0.9
H 1.2 -2.1 -1.3
H -0.5 -2.6 -1.2
H 0.4 -2.2 0.3
H -1.9 -1.1 0.2
H -1.4 1.2 0.9
H -2.9 1.2 0.0
H -1.4 1.8 -0.8
H -0.8 -0.5 -2.0

21
product, +7.1 kcal/mol relative to the reactant
C 2.7 1.6 0.8
C 1.6 0.7 0.8
O 1.3 0.4 -0.6
N 0.2 -0.5 -0.6
C 0.7 -1.8 -1.1
C -2.9 -0.8 -0.3
C -2.8 0.6 0.3
O -2.7 -1.0 -1.5
H 3.6 1.2 0.3
H 2.5 2.6 0.3
H 3.0 1.9 1.8
H 0.7 1.1 1.2
H 1.8 -0.2 1.3
H 1.3 -1.7 -2.0
H -0.1 -2.5 -1.3
H 1.3 -2.2 -0.3
H -3.2 -1.6 0.4
H -2.1 0.6 1.1
H -3.8 0.9 0.7
H -2.6 1.3 -0.5
H -0.4 -0.2 -1.4

Changing bonds at start, saddle and product (Å; atoms numbered as listed): N4–C6 1.46, 1.57, 3.12; O8–H21 0.96, 1.39, 2.45; N4–H21 2.41, 1.20, 1.01


CC(=O)C[C@@]12C[C@]1(CO)N2 → C=C(CO)C(=N)CC(C)=O

21
reactant, positions in Å
C -2.6 1.0 0.8
C -1.1 0.9 1.2
O -0.7 0.4 2.2
C -0.1 1.6 0.3
C 0.4 0.6 -0.7
C 1.7 0.2 -1.3
C 0.8 -0.8 -0.6
C 1.0 -1.8 0.5
O 1.4 -3.1 0.0
N -0.4 -0.5 -1.3
H -2.7 0.4 -0.1
H -2.9 2.0 0.7
H -3.2 0.5 1.6
H -0.6 2.4 -0.3
H 0.7 2.0 0.8
H 2.6 0.5 -0.7
H 1.8 0.2 -2.4
H 0.0 -1.9 1.0
H 1.7 -1.4 1.2
H 2.2 -3.0 -0.4
H -0.3 -0.5 -2.3

21
transition state, 31.9 kcal/mol above the reactant
C -2.6 1.3 0.9
C -1.2 1.2 1.3
O -0.8 0.8 2.4
C -0.2 1.6 0.2
C 0.3 0.4 -0.5
C 1.7 0.2 -1.0
C 1.2 -0.7 -0.0
C 1.1 -2.1 0.3
O 1.2 -3.0 -0.9
N -0.6 -0.4 -1.1
H -2.8 0.8 -0.0
H -2.9 2.3 0.8
H -3.2 0.8 1.7
H -0.6 2.3 -0.5
H 0.7 2.1 0.7
H 2.4 1.0 -0.7
H 1.9 -0.2 -2.0
H 0.1 -2.4 0.7
H 1.9 -2.3 1.0
H 2.2 -3.0 -1.1
H -0.2 -1.0 -1.8

21
product, -40.9 kcal/mol relative to the reactant
C -2.0 1.3 1.7
C -0.6 1.6 1.3
O 0.2 1.9 2.1
C -0.3 1.5 -0.2
C -0.3 0.1 -0.7
C 2.0 -0.3 0.3
C 0.9 -0.7 -0.4
C 0.9 -2.2 -0.8
O 0.8 -2.4 -2.2
N -1.3 -0.3 -1.4
H -2.4 0.4 1.1
H -2.7 2.1 1.4
H -2.1 1.2 2.8
H -1.1 2.0 -0.7
H 0.7 2.0 -0.3
H 2.0 0.7 0.7
H 2.8 -0.9 0.6
H -0.0 -2.7 -0.3
H 1.8 -2.7 -0.4
H 1.5 -1.9 -2.6
H -1.1 -1.2 -1.7

Changing bonds at start, saddle and product (Å; atoms numbered as listed): C5–C6 1.50, 1.57, 2.48; C7–N10 1.47, 2.15, 2.45


NCN(CO)C(S)CO → NC[NH+](CO)C([S-])CO ([1,3] hydrogen shift)

21
reactant, positions in Å
N 1.5 -2.0 -0.1
C 1.8 -0.6 0.3
N 0.7 0.4 0.1
C 0.5 0.9 -1.2
O 0.0 -0.1 -2.1
C -0.3 0.4 1.1
S -0.4 2.0 2.0
C -1.7 0.2 0.5
O -1.7 -1.1 -0.1
H 1.2 -2.0 -1.0
H 0.7 -2.3 0.5
H 2.6 -0.3 -0.3
H 2.1 -0.6 1.3
H 1.5 1.2 -1.6
H -0.1 1.8 -1.2
H -0.7 -0.5 -1.7
H -0.1 -0.3 1.8
H -0.5 2.8 1.0
H -2.0 1.0 -0.1
H -2.4 0.2 1.4
H -2.6 -1.3 -0.2

21
transition state, 24.6 kcal/mol above the reactant
N 1.7 -1.6 0.1
C 1.8 -0.2 0.3
N 0.6 0.6 0.1
C 0.3 0.8 -1.3
O 0.1 -0.3 -2.0
C -0.5 0.3 1.1
S -0.3 1.8 2.1
C -1.9 0.2 0.5
O -1.9 -1.0 -0.3
H 1.4 -1.8 -0.8
H 1.1 -2.1 0.8
H 2.6 0.2 -0.3
H 2.1 -0.1 1.4
H 1.2 1.3 -1.7
H -0.5 1.5 -1.3
H -0.7 -0.7 -1.7
H -0.2 -0.6 1.6
H 0.7 1.7 0.8
H -2.1 1.0 -0.1
H -2.5 0.1 1.4
H -2.8 -1.2 -0.5

21
product, +12.3 kcal/mol relative to the reactant
N 2.0 -1.2 0.9
C 1.9 0.1 0.5
N 0.5 0.6 -0.0
C 0.4 0.3 -1.5
O 0.2 -1.0 -1.7
C -0.6 0.1 0.9
S -0.4 0.9 2.5
C -2.0 0.4 0.3
O -2.2 -0.4 -0.8
H 1.7 -1.9 0.2
H 1.5 -1.4 1.8
H 2.6 0.3 -0.3
H 2.1 0.8 1.3
H 1.3 0.7 -2.0
H -0.5 0.9 -1.8
H -0.7 -1.2 -1.6
H -0.5 -1.0 0.9
H 0.5 1.6 0.2
H -2.0 1.5 0.1
H -2.7 0.2 1.1
H -3.2 -0.5 -0.9

Bond lengths, start to saddle to product (Å; atoms in order): S7–H18 1.34, 1.64, 2.59; N3–H18 2.88, 1.32, 1.02